Hydrogen transfer between molecules: 4 computed examples (electronic energies, gas phase; relative to separate molecules; machine-learned potential)

barrier in kcal/mol
C=CN(C)CS.NC(=S)C=O → C/C=[N+](\C)CS.N=C([S-])C=O: 25.9 ± 0.8
COC(S)=C=S.O=C=CS → COC(=[SH+])C=S.O=C=C[S-]: 19.3 ± 2.1
CC(C)CC(=O)F.[CH2-][S+](C)C → CC(C)/C=C(\[O-])F.C[S+](C)C: 14.8 ± 0.8
C=C(F)N=S.Cc1ccoc1C → C/C(F)=N\[S-].C=C1C=C[O+]=C1C: 30.3 ± 2.2